Computed reactions, easiest found (electronic energies, gas phase; products apart)

reaction, reaction energy, barrier (kcal/mol)
ClC1=C2CN2C=C1 -> C=C1N=CC=C1Cl | -44.3 ± 0.5 | 5.4 ± 0.5
ClC1=C2CN2C=C1 -> ClC1=CCN2C=C12 | 39.5 ± 0.5 | 63.2 ± 0.5
COOc1ccccc1 -> C=O.O=C1C=CC=CC1 | -28.1 ± 0.4 | 20.7 ± 0.4
C=C(C)C(=C)C(N)C=O -> CC1=C(C(N)C=O)CC1 | 6.2 ± 0.6 | 44.7 ± 0.7
C=C(C)C(=C)C(N)C=O -> C=C(C)C(=C)C(=[NH2+])C[O-] | 46.8 ± 0.6 | 48.7 ± 0.7
C=C(C)C(=C)C(N)C=O -> C=C=C(C)C.N=CC=O | 33.5 ± 0.6 | 60.8 ± 0.7
C=C(C)C(=C)C(N)C=O -> CC1=C2CO[C@@H](C1)[C@@H]2N | 44.4 ± 0.7 | 63.8 ± 0.7
C=C(C)C(=C)C(N)C=O -> C=C(C)C(=C)/C(N)=C\O | 4.0 ± 0.6 | 69.9 ± 0.6
C=C(C)C(=C)C(N)C=O -> CC1=C2CO[C@@H](C1)[C@H]2N | 72.0 ± 2.1 | 91.9 ± 0.6